Calculated reaction path (gas phase, electronic energies; ±0.6 kcal/mol)

N[C@H]1CC=C(S)[C@@H]1F → F.NC1=CC(S)=CC1 (loss of hydrogen fluoride)

Reactant (Å):
N 1.4 -0.5 1.7
C 0.9 -0.2 0.4
C -0.1 -1.3 -0.1
C -1.0 -0.6 -1.0
C -1.0 0.7 -0.8
S -1.9 2.0 -1.5
C 0.1 1.0 0.3
F 0.9 2.1 -0.1
H 2.1 0.3 1.9
H 1.9 -1.3 1.8
H 1.7 -0.1 -0.4
H -0.6 -1.8 0.8
H 0.5 -2.2 -0.6
H -1.7 -1.1 -1.6
H -2.8 1.3 -2.1
H -0.4 1.3 1.2

Transition state (Å), 59.0 kcal/mol above it:
N 1.3 -0.6 1.9
C 0.7 -0.3 0.6
C -0.1 -1.4 -0.1
C -1.1 -0.6 -0.9
C -1.0 0.7 -0.7
S -1.9 2.0 -1.4
C -0.0 0.9 0.3
F 1.6 1.5 -0.8
H 1.7 0.3 2.3
H 2.1 -1.2 1.7
H 1.4 0.3 -0.2
H -0.6 -2.0 0.6
H 0.5 -2.1 -0.7
H -1.7 -1.1 -1.7
H -2.9 1.3 -1.9
H 0.1 1.8 0.9

Product (Å), at -1.6 kcal/mol:
N 1.3 -0.5 1.8
C 0.4 -0.3 0.8
C -0.2 -1.4 0.0
C -1.2 -0.6 -0.8
C -1.2 0.7 -0.5
S -2.1 2.0 -1.2
C -0.2 0.9 0.5
F 2.4 0.9 -1.1
H 1.8 0.3 2.2
H 1.9 -1.3 1.7
H 1.6 0.9 -0.7
H -0.7 -2.1 0.7
H 0.5 -1.9 -0.6
H -1.8 -1.1 -1.6
H -2.8 1.3 -2.1
H 0.1 1.9 0.9

Bond lengths, start to saddle to product (Å; atoms in order): C2–H11 1.10, 1.25, 2.26; C7–F8 1.39, 2.03, 3.04; F8–H11 2.42, 1.40, 0.93


COCOC1=CC(=[OH+])C(=O)O1 → C=[O+]COC1C=C(O)C(=O)O1 ([1,5] hydrogen shift)

Reactant (Å):
O 0.3 3.2 -0.5
C 0.1 2.1 -0.9
O 0.6 1.0 -0.1
C 0.3 -0.1 -0.7
O 0.5 -1.2 -0.3
C -0.4 0.1 -2.0
C -0.5 1.5 -2.1
O -1.0 2.3 -2.9
H -0.8 -0.6 -2.6
H -1.4 1.9 -3.7
C 1.3 -1.5 1.1
O 0.4 -2.1 1.9
C -0.5 -1.2 2.6
H 1.6 -0.5 1.4
H 2.1 -2.1 0.8
H -0.9 -1.8 3.4
H 0.1 -0.3 3.1
H -1.2 -0.8 1.9

Transition state (Å), 37.8 kcal/mol above it:
O 0.3 3.2 -0.3
C 0.0 2.1 -0.5
O 0.5 1.0 0.3
C 0.0 -0.2 -0.2
O 1.0 -1.2 -0.3
C -0.8 0.1 -1.4
C -0.8 1.4 -1.6
O -1.3 2.2 -2.5
H -1.3 -0.7 -2.0
H -1.8 1.7 -3.1
C 1.6 -1.5 0.8
O 0.6 -2.0 1.7
C -0.2 -1.1 2.1
H 2.1 -0.6 1.3
H 2.3 -2.3 0.6
H -1.2 -1.5 2.4
H 0.1 -0.1 2.4
H -0.7 -0.6 0.7

Product (Å), at +22.3 kcal/mol:
O -0.3 2.3 0.7
C -0.6 1.4 0.1
O -0.9 0.2 0.7
C -1.1 -0.8 -0.3
O -0.1 -1.8 -0.1
C -0.9 -0.1 -1.6
C -0.7 1.2 -1.4
O -0.5 2.3 -2.1
H -1.0 -0.6 -2.6
H -0.5 2.0 -3.1
C 1.1 -1.4 0.3
O 1.2 -1.3 1.9
C 1.2 -0.2 2.4
H 1.4 -0.4 -0.0
H 1.9 -2.2 0.2
H 1.1 -0.2 3.5
H 1.2 0.7 1.9
H -2.0 -1.3 -0.2

Changing bonds at start, saddle and product (Å; atoms numbered as listed): C13–H18 1.09, 1.56, 4.27; C4–H18 3.13, 1.21, 1.08


CN1C=C(OCS)C1C#CF → C/N=C/C(=C/C#CF)OCS (ring opening)

Reactant (Å):
C -2.0 -1.5 -1.2
N -0.6 -1.1 -1.0
C -0.3 0.3 -1.1
C 0.1 0.4 0.2
O 0.7 1.3 0.9
C 0.9 2.5 0.3
S 1.8 3.7 1.3
C -0.2 -1.0 0.4
C 0.9 -1.9 0.8
C 1.9 -2.5 1.2
F 2.9 -3.3 1.6
H -2.1 -2.6 -1.0
H -2.7 -1.0 -0.6
H -2.2 -1.4 -2.3
H -0.5 0.9 -2.0
H 1.5 2.4 -0.6
H -0.1 2.9 -0.1
H 0.7 4.0 2.1
H -1.1 -1.2 1.1

Transition state (Å), 24.6 kcal/mol above it:
C -2.0 -1.5 -1.7
N -0.7 -1.1 -1.2
C -0.6 0.2 -0.9
C 0.0 0.3 0.3
O 0.7 1.3 0.9
C 1.0 2.4 0.1
S 2.1 3.5 0.9
C -0.1 -1.0 0.8
C 0.9 -1.7 1.5
C 1.8 -2.3 2.0
F 2.8 -2.9 2.5
H -2.0 -2.6 -1.9
H -2.8 -1.3 -1.0
H -2.2 -1.0 -2.6
H -1.0 1.0 -1.6
H 1.5 2.1 -0.8
H 0.1 2.9 -0.2
H 1.2 4.0 1.8
H -1.1 -1.4 1.0

Product (Å), at -21.6 kcal/mol:
C -3.0 -0.4 -1.7
N -1.8 -0.8 -0.9
C -1.2 0.1 -0.4
C 0.0 -0.2 0.5
O 0.7 0.9 0.9
C 1.6 1.4 -0.1
S 2.4 2.9 0.5
C 0.4 -1.4 0.9
C 1.5 -1.7 1.7
C 2.5 -1.9 2.3
F 3.5 -2.2 3.1
H -2.9 -0.9 -2.7
H -3.9 -0.8 -1.2
H -3.1 0.7 -1.8
H -1.4 1.2 -0.5
H 2.3 0.7 -0.4
H 1.0 1.7 -1.0
H 1.4 3.7 0.4
H -0.3 -2.2 0.5

Changing bonds at start, saddle and product (Å; atoms numbered as listed): N2–C8 1.51, 2.06, 2.90